[3,3] sigmatropic shift, calculated barrier (gas phase, electronic energies)

barrier in kJ/mol
- C=CSC(F)(Cl)C(C)=O → C/C(OCC=S)=C(/F)Cl: 168 ± 3
- CC1=CC1OC(=O)CBr → CC1(OC(=O)CBr)C=C1: 108 ± 3
- C=C(C)C(C)(C)N=C=C=O → CC(C)=C(C)CC(=O)C#N: 13 ± 3
- C=C(C)CCC(=O)[SiH3] → C=C(C)COC(=C)[SiH3]: 212 ± 2
- C=C(C)C(=C)OC#CC → C=C=C(C)CC(C)=C=O: 142 ± 2
- C/C=C(/C)OC(C)N=C=O → C/C=N/C(=O)C(C)C(C)=O: 105 ± 3
- C=C(C)C1(C)[SiH2]CC=NC1=O → CC1=C(C)[SiH2]CC(N=C=O)C1: 126 ± 3
- C=C(C)C(=O)OC#N → CC(=C=O)CN=C=O: 115 ± 2
- C=CNNC(=C)C → CC(=N)CCC=N: 122 ± 2
- O=C(C=S)O/C=C/O → O=C=CSC(O)C=O: 121 ± 2
- CC#CSN1C=C(C)C1Cl → CC(=C=S)[C@]1(C)C=N[C@H]1Cl: 83 ± 3
- Cl/N=C/OC1C=C1 → O=CN(Cl)C1C=C1: 102 ± 2